Calculated reactions (electronic energies, gas phase; relative to separate molecules; ±3 kJ/mol)

reaction, barrier (kJ/mol)
C=NCC(C)N=C>>C=NCC/N=C/C  121
C=NCC(C)N=C>>CC1C=NCCN1  239
C=NCC(C)N=C>>CC1=NCCNC1  245
C=NCC(C)N=C>>CC1CN=CN1C  326
OC1=C2N=CC2CC=N1>>OC1=C=N/C=C\C/C=N\1  161
OC1=C2N=CC2CC=N1>>[O-]C1=C2[NH+]=CC2CC=N1  172
OC1=C2N=CC2CC=N1>>[O-]C1=C2N=CC2CC=[NH+]1  173
OC1=C2N=CC2CC=N1>>OC1=NC=C[C@H]2C=N[C@H]12  184
OC1=C2N=CC2CC=N1>>OC1=NC[C@H]2[C@@H]3C=N[C@@]132  263
OC1=C2N=CC2CC=N1>>OC1N=CCC2=CN=C21  343
CC1[BH2-][OH+]1.CN1C=C1N=O>>BOC(C)C1/C(=N\[O-])[NH+]1C  47
C=C(O)C1(O)CCS1>>C=C(O)C(=O)CCS  142
C=C(O)C1(O)CCS1>>C=C(O)C(=C)O.C=S  189
C=C(O)C1(O)CCS1>>C/C(O)=C(/O)CC=S  209
C=C(O)C1(O)CCS1>>CC(=O)C1(O)CCS1  246
C=C(O)C1(O)CCS1>>C=C.C=C(O)C(O)=S  263
C=C(O)C1(O)CCS1>>C=C(O)C(=O)SCC  350
C=CC1(C)CNB1S>>C/C=C(\C)CNB=S  105
C=CC1(C)CNB1S>>C=C/C(C)=[B-](/S)[NH+]=C  195
C=CC1(C)CNB1S>>C=CC(=C)CNBS  225
C=CC1(C)CNB1S>>CC1=CCB(S)NC1  242
C=CC1(C)CNB1S>>C/C=C(/C)CN=BS  304
C=CC1(C)CNB1S>>C=NB(S)/C(C)=C\C  313
C=CC1(C)CNB1S>>C=CC(C)CN=BS  369
C#CC/N=C(\Cl)OC(Br)ON>>C#CC/N=C1\NOC(Br)O1.Cl  157
C#CC/N=C(\Cl)OC(Br)ON>>C#CC/N=C(\Cl)ON.O=CBr  238
C#CC/N=C(\Cl)OC(Br)ON>>NO[C@H](Br)O[C@]1(Cl)C=CC=N1  297
C#CC/N=C(\Cl)OC(Br)ON>>C#CC/N=C(\Cl)OC(=O)Br.N  299
C#CC/N=C(\Cl)OC(Br)ON>>NOC(Br)OC1=NCC(Cl)=C1  365